Calculated start, saddle point and product (electronic energies, gas phase; ±0.6 kcal/mol)

C=C(C)C(=C=O)SC → CSC1=C(C)CC1=O (ring closure (ring of 4))

Start (Å)
C -1.70 0.26 -1.23
C -0.41 0.13 -0.92
C 0.51 -0.76 -1.69
C 0.20 0.89 0.19
C -0.27 2.07 0.58
O -0.65 3.11 0.91
S 1.58 0.36 1.14
C 0.81 -0.86 2.22
H -2.37 0.89 -0.64
H -2.12 -0.25 -2.09
H 0.94 -1.53 -1.04
H 1.35 -0.20 -2.10
H -0.02 -1.25 -2.50
H 0.08 -0.39 2.87
H 1.61 -1.29 2.83
H 0.34 -1.65 1.64

Saddle point (Å), 25.0 kcal/mol above the start
C -1.69 0.51 -0.93
C -0.36 0.05 -0.78
C 0.33 -0.96 -1.63
C 0.25 0.87 0.18
C -0.59 1.98 0.09
O -0.77 3.14 0.13
S 1.64 0.63 1.20
C 1.09 -0.78 2.20
H -2.34 0.50 -0.07
H -2.18 0.47 -1.89
H 0.21 -1.95 -1.18
H 1.40 -0.75 -1.72
H -0.13 -1.00 -2.61
H 0.24 -0.50 2.81
H 1.93 -1.05 2.84
H 0.84 -1.63 1.56

Product (Å), -1.3 kcal/mol from the start
C -1.65 0.84 -0.91
C -0.39 0.01 -0.74
C -0.02 -1.30 -1.31
C 0.24 0.87 0.09
C -0.90 1.84 0.02
O -1.16 2.92 0.47
S 1.78 0.87 0.91
C 1.57 -0.59 1.95
H -2.56 0.43 -0.47
H -1.85 1.21 -1.91
H -0.63 -2.10 -0.89
H 1.03 -1.53 -1.12
H -0.19 -1.30 -2.39
H 0.72 -0.46 2.62
H 2.48 -0.69 2.54
H 1.43 -1.49 1.35

Bond lengths, start to saddle to product (Å; atoms in order): C1-C5 2.93, 2.10, 1.55


CCC1=CC(Cl)=NC1 → CCC1C=NC(Cl)=C1 ([1,5] hydrogen shift)

Start (Å)
C 2.14 0.44 0.33
C 0.89 1.13 -0.23
C -0.32 0.26 -0.13
C -1.40 0.40 0.66
C -2.25 -0.75 0.36
Cl -3.76 -0.99 1.16
N -1.81 -1.56 -0.52
C -0.53 -1.00 -0.93
H 2.99 1.11 0.29
H 2.38 -0.45 -0.25
H 1.98 0.14 1.36
H 1.06 1.40 -1.27
H 0.70 2.06 0.32
H -1.62 1.17 1.37
H 0.25 -1.74 -0.76
H -0.55 -0.80 -2.01

Saddle point (Å), 32.1 kcal/mol above the start
C 2.14 0.34 0.34
C 0.93 1.06 -0.26
C -0.31 0.21 -0.21
C -1.50 0.44 0.53
C -2.22 -0.74 0.43
Cl -3.78 -0.99 1.11
N -1.64 -1.70 -0.30
C -0.47 -1.16 -0.70
H 3.01 1.00 0.36
H 2.40 -0.54 -0.25
H 1.94 0.02 1.36
H 1.15 1.35 -1.29
H 0.73 1.98 0.28
H -1.79 1.35 1.03
H 0.27 -1.72 -1.25
H -0.72 -0.07 -1.41

Product (Å), 7.4 kcal/mol from the start
C 1.63 0.27 0.83
C 1.01 0.97 -0.37
C -0.36 0.39 -0.77
C -1.42 0.42 0.29
C -1.86 -0.84 0.43
Cl -3.08 -1.41 1.47
N -1.20 -1.77 -0.42
C -0.35 -1.08 -1.08
H 2.59 0.73 1.08
H 1.81 -0.79 0.63
H 0.99 0.34 1.71
H 1.68 0.90 -1.23
H 0.88 2.03 -0.16
H -1.77 1.29 0.81
H 0.30 -1.54 -1.81
H -0.71 0.92 -1.66

Changing bonds at start, saddle and product (Å; atoms numbered as listed): C8-H16 1.09, 1.33, 2.11; C3-H16 2.16, 1.30, 1.10